Easiest reactions found, calculated (gas phase, no zero-point energy; machine-learned potential, ±0.6 kcal/mol)

reaction, barrier, reaction energy (kcal/mol)
C=C[C@]1(N=C)O[C@@]1(C)N>>C=CC(O)(N=C)C(=C)N,31.5,-5.1
C=C[C@]1(N=C)O[C@@]1(C)N>>C=CC(O)(N=C)C(C)=N,32.3,-12.5
C=C[C@]1(N=C)O[C@@]1(C)N>>C=C/C(=N/C)OC(C)=N,40.8,-18.1
C=C[C@]1(N=C)O[C@@]1(C)N>>C=N/C(=C/C)OC(=C)N,47.6,-4.6